Isomers, calculated energies in kcal/mol (electronic energies, gas phase; best shapes found; ±0.6 kcal/mol)

isomer,energy
C=C(/C=C(/Br)C#N)NC,0.0
CNC(C)=C=C(Br)C#N,12.6
C=C(NC)C1=C(Br)C1=N,42.5
C[N-]C(C)=C=C(Br)C#[NH+],65.2
CC1=C(C(Br)=C=N)N1C,72.8